Easiest reactions found, calculated (gas phase, no zero-point energy; relative to separate molecules; products apart, ions in contact; closed-shell steps only)

C=C(N)[SiH](C)C1CC1
* CC(=N)[SiH](C)C1CC1, Ea = 269 ± 2 kJ/mol, ΔE -3 ± 2 kJ/mol  ([1,3] hydrogen shift)
* C=CC[SiH](C)C(=C)N, Ea = 279 ± 9 kJ/mol, ΔE -23 ± 2 kJ/mol
* C[Si@@H]1[C@@H]2CCC[C@@]21N, Ea = 287 ± 9 kJ/mol, ΔE 3 ± 2 kJ/mol
* C=C([NH3+])[Si-](C)C1CC1, Ea = 296 ± 2 kJ/mol, ΔE 259 ± 2 kJ/mol  ([1,3] hydrogen shift)
* [CH-]=C([NH3+])[SiH](C)C1CC1, Ea = 299 ± 2 kJ/mol, ΔE 273 ± 2 kJ/mol  ([1,3] hydrogen shift)
* C=C[Si](C)(N)C1CC1, Ea = 335 ± 2 kJ/mol, ΔE -105 ± 2 kJ/mol
* C[Si@@]1(C2CC2)C[C@@H]1N, Ea = 338 ± 9 kJ/mol, ΔE 67 ± 2 kJ/mol

C=C1C(=O)NNCC1N
* C=C1C(O)=NNCC1N, Ea = 183 ± 3 kJ/mol, ΔE 11 ± 3 kJ/mol  ([1,3] hydrogen shift)
* CC1=C([O-])[NH+]=NCC1N, Ea = 243 ± 3 kJ/mol, ΔE 128 ± 9 kJ/mol  ([1,5] hydrogen shift)
* C=C=C(O)NNCC=N, Ea = 301 ± 3 kJ/mol, ΔE 230 ± 3 kJ/mol
* C=C(C(=N)O)C(N)C=N, Ea = 312 ± 3 kJ/mol, ΔE -7 ± 3 kJ/mol
* C=C1C(=O)[NH2+]N[CH-]C1N, Ea = 359 ± 3 kJ/mol, ΔE 357 ± 3 kJ/mol  (hydrogen shift)
* C[C@@]12C(=O)NN1C[C@H]2N, Ea = 374 ± 3 kJ/mol, ΔE 99 ± 3 kJ/mol
* C=C(C(N)=O)C(N)C=N, Ea = 463 ± 9 kJ/mol, ΔE -74 ± 3 kJ/mol

CC=C=NCC#N
* C=C=NC(C)C#N, Ea = 124 ± 2 kJ/mol, ΔE -9 ± 2 kJ/mol  ([3,3] sigmatropic shift)
* C=CC1=NCC1=N, Ea = 247 ± 2 kJ/mol, ΔE 36 ± 2 kJ/mol

CN(S)C#N.CN(S)C(O)=S
* CN(S)C(=N)SC(=O)N(C)S, Ea = 14 ± 3 kJ/mol, ΔE -98 ± 3 kJ/mol  (addition)
* CN=C=NC(O)(SS)N(C)S, Ea = 187 ± 9 kJ/mol, ΔE -49 ± 3 kJ/mol

N#CC(=S)C(=O)C=N
* N#CC(=[SH+])C([O-])=C=N, Ea = 198 ± 9 kJ/mol, ΔE 84 ± 2 kJ/mol  ([1,4] hydrogen shift)
* N=c1ncc(=O)c1=S, Ea = 249 ± 2 kJ/mol, ΔE -29 ± 2 kJ/mol
* N#CC(=S)C(O)=C=N, Ea = 296 ± 9 kJ/mol, ΔE 18 ± 2 kJ/mol  ([1,3] hydrogen shift)
* N=C=C1SN=CC1=O, Ea = 346 ± 2 kJ/mol, ΔE -19 ± 2 kJ/mol

C=C/C=C\C=C\B(O)O
* OB(O)C1C=CC=CC1, Ea = 129 ± 3 kJ/mol, ΔE -66 ± 3 kJ/mol  (ring closure (ring of 6))

CN1[C@@H](Cl)[C@]1(F)S
* CNC(Cl)C(F)=S, Ea = 141 ± 2 kJ/mol, ΔE -90 ± 2 kJ/mol
* CN1C(=S)C1Cl.F, Ea = 188 ± 2 kJ/mol, ΔE 31 ± 2 kJ/mol  (loss of hydrogen fluoride)
* CN(CCl)C(F)=S, Ea = 253 ± 2 kJ/mol, ΔE -131 ± 2 kJ/mol

CC/C(N)=C(/C)C(C)O
* C/C=C(/C)C(N)(O)CC, Ea = 252 ± 3 kJ/mol, ΔE 9 ± 3 kJ/mol  ([1,3] shift of a group)
* C=C/C(C)=C(/N)CC.O, Ea = 259 ± 3 kJ/mol, ΔE 46 ± 3 kJ/mol  (loss of water)
* C/C=C(\N)CC.CC=O, Ea = 264 ± 3 kJ/mol, ΔE 59 ± 3 kJ/mol  (loss of acetaldehyde)
* C/C=C(\C)C(=N)CC.O, Ea = 266 ± 3 kJ/mol, ΔE 33 ± 3 kJ/mol  (loss of water)
* CC[C@@H](N)[C@]1(C)O[C@H]1C, Ea = 314 ± 3 kJ/mol, ΔE 49 ± 3 kJ/mol
* C.CC/C(N)=C(/C)C=O, Ea = 351 ± 3 kJ/mol, ΔE 12 ± 3 kJ/mol  (loss of methane)
* C.C=C(N)/C(C)=C(\C)O, Ea = 351 ± 9 kJ/mol, ΔE 61 ± 3 kJ/mol  (loss of methane)

C/N=C\C(=N)Cl
* C=N/C=C(\N)Cl, Ea = 145 ± 2 kJ/mol, ΔE -8 ± 2 kJ/mol  ([1,5] hydrogen shift)
* C/N=C\C#N.Cl, Ea = 182 ± 2 kJ/mol, ΔE 10 ± 2 kJ/mol  (loss of hydrogen chloride)
* C=NC=C=N.Cl, Ea = 212 ± 2 kJ/mol, ΔE 113 ± 2 kJ/mol  (loss of hydrogen chloride)
* C/N=C\Cl.[C-]#[NH+], Ea = 230 ± 2 kJ/mol, ΔE 94 ± 2 kJ/mol
* N[C]Cl.[C-]#[N+]C, Ea = 307 ± 2 kJ/mol, ΔE 200 ± 2 kJ/mol

C=C([O-])N(C)C
* [CH2-]N(C)C(C)=O, Ea = 143 ± 2 kJ/mol, ΔE 74 ± 2 kJ/mol  ([1,4] hydrogen shift)
* C#C[O-].CNC, Ea = 217 ± 2 kJ/mol, ΔE 78 ± 2 kJ/mol  (loss of dimethylamine)
* [CH-]=C(O)N(C)C, Ea = 266 ± 2 kJ/mol, ΔE 189 ± 2 kJ/mol  ([1,3] hydrogen shift)
* C=C([O-])CNC, Ea = 273 ± 2 kJ/mol, ΔE -6 ± 2 kJ/mol
* C=C([N-]C)OC, Ea = 299 ± 2 kJ/mol, ΔE 75 ± 2 kJ/mol  ([1,3] shift of a group)
* CC/C([O-])=N/C, Ea = 331 ± 9 kJ/mol, ΔE -93 ± 2 kJ/mol  ([1,3] shift of a group)
* CN(C)/C=C\[O-], Ea = 386 ± 2 kJ/mol, ΔE 47 ± 2 kJ/mol

CCCC1=CC(C)O1
* C/C=C/C(=O)CCC, Ea = 109 ± 1 kJ/mol, ΔE -104 ± 1 kJ/mol  (ring opening)
* C#CCCC.CC=O, Ea = 304 ± 1 kJ/mol, ΔE 77 ± 1 kJ/mol  (retro-[2+2] cycloaddition)
* C=CCC(=O)CCC, Ea = 324 ± 1 kJ/mol, ΔE -86 ± 1 kJ/mol

CC1=CCCC(C)(C)S1
* C=C(C)C.C=CC(C)=S, Ea = 236 ± 3 kJ/mol, ΔE 172 ± 3 kJ/mol  (retro-[4+2] cycloaddition)
* C=C(C)CCCC(C)=S, Ea = 253 ± 3 kJ/mol, ΔE 86 ± 3 kJ/mol
* C=C(C)CC/C=C(/C)S, Ea = 284 ± 3 kJ/mol, ΔE 97 ± 3 kJ/mol
* CC(=S)CCC=C(C)C, Ea = 326 ± 3 kJ/mol, ΔE 83 ± 3 kJ/mol
* C=C=CCCC(C)(C)S, Ea = 375 ± 3 kJ/mol, ΔE 160 ± 3 kJ/mol
* CC#CCCC(C)(C)S, Ea = 380 ± 3 kJ/mol, ΔE 143 ± 3 kJ/mol